[1,5] hydrogen shift, calculated (gas phase, no zero-point energy; closed-shell steps only)

(barrier, reaction energy; kcal/mol)
O=C(/C=C\C(O)B(O)O)c1ccc(F)cc1>>OB(O)/C(O)=C\C=C(/O)c1ccc(F)cc1  32.2 ± 1.1  2.2 ± 1.1
O=C/C=C\C(O)C1CCC1>>O/C=C\C=C(\O)C1CCC1  33.3 ± 0.4  0.9 ± 0.4
C=C1C[PH]#[N+]C(C)=C1[O-]>>C=C1CP=NC(C)=C1O  60.8 ± 2.1  7.0 ± 0.6
C=C=CC1=NN/C1=C\O>>C=C=CC1=C(C=O)NN1  65.5 ± 0.6  -4.7 ± 0.6
C=NC1=CC/C1=N\C>>C/N=C1C=CC/1=N\C  83.9 ± 0.6  0.3 ± 0.6
CC1=COC2=C1C(=O)C2>>CC1=COC2=CC(O)=C12  88.6 ± 0.4  46.5 ± 0.4